Calculated reactions, lowest barriers found (electronic energies, gas phase; relative to separate molecules; products apart, ions in contact; closed-shell steps only; from a machine-learned potential)

reaction, barrier, reaction energy (kJ/mol)
C/C=C\C(N)F.O=C=CC(=S)Cl >> C[C@H]1SC(Cl)=CC(=O)[C@H]1[C@H](N)F  86 ± 4  -178 ± 4
C/C=C\C(N)F.O=C=CC(=S)Cl >> C/C=C\C(=N)F.O/C=C\C(=S)Cl  133 ± 4  -34 ± 4
C/C=C\C(N)F.O=C=CC(=S)Cl >> C[C@H](C[C@@H](N)F)SC(Cl)=C=C=O  153 ± 4  -32 ± 4
C/C=C\C(N)F.O=C=CC(=S)Cl >> NC(F)/C=C\CS/C(Cl)=C\C=O  232 ± 9  -44 ± 4
C=CC1(N)[C@H](C)[C@H]1C >> C=CC(C)/C(N)=C\C  139 ± 2  -37 ± 2
C=CC1(N)[C@H](C)[C@H]1C >> C=CC(=N)C(C)CC  355 ± 2  -57 ± 2
CNN1CC(O)C1 >> CN.OC1C=NC1  272 ± 2  -3 ± 2
CNN1CC(O)C1 >> CNN(C)CC=O  343 ± 2  -48 ± 2
CNN1CC(O)C1 >> CNN1C=CC1.O  344 ± 2  73 ± 2
C[C@]1(F)C2=CS[C@]1(F)O2 >> CC1(F)C(F)=[O+]/C1=C\[S-]  44 ± 3  -31 ± 9
C[C@]1(F)C2=CS[C@]1(F)O2 >> C[C@]1(F)[C@@H]2[C]O[C@@]1(F)S2  70 ± 3  -40 ± 3
CC(C)N[SiH3].NC(F)C=C=O >> CC(C)N[SiH2]O/C=C/C(N)F  94 ± 3  -204 ± 3
CC(C)N[SiH3].NC(F)C=C=O >> CC(C)N([SiH3])C(=O)CC(N)F  172 ± 3  -166 ± 3
CC(C)N[SiH3].NC(F)C=C=O >> CC(C)N([SiH3])[C@H]([C]O)[C@H](N)F  236 ± 4  153 ± 3
NC1(Br)SCCC1=S >> NC1=C(SBr)CCS1  61 ± 9  -27 ± 2
NC1(Br)SCCC1=S >> [Br-].[NH2+]=C1SCCC1=S  66 ± 2  19 ± 2
NC1(Br)SCCC1=S >> NC(=S)C(=S)CCBr  231 ± 2  3 ± 2
NC1(Br)SCCC1=S >> NC1(Br)SCC=C1S  263 ± 2  19 ± 2